Hydrogen transfer between molecules, calculated (electronic energies, gas phase; relative to separate molecules; closed-shell steps only)

barrier in kJ/mol
COC1CC1=S.O=c1occoc1=O>>COC1=C([S-])C1.O=c1occoc1=[OH+]  208 ± 9
C=C1C=NC1=O.NOCPN>>CC1=CN=C1[O-].NOCP=[NH2+]  119 ± 9
CC(=S)N(C)C.N=C(CO)N=O>>C=[N+](C)C(C)=S.N=C(CO)[N-]O  150 ± 9
C#C/N=C\C.N/C(O)=N/CO>>C#C[N-]C=C.N/C(O)=[NH+]/CO  60 ± 3
O=[N+]([O-])COO.Oc1ccccc1>>O=[N+](O)COO.[O-]c1ccccc1  205 ± 4